Isomers by computed energy, kcal/mol (gas phase, no zero-point energy; best shapes found; machine-learned potential, ±0.5 kcal/mol)

isomer,energy
COC1C=NPC1,0.0
COC1CN=PC1,0.3
COC1C=[NH+][P-]C1,16.7
C=C(CN=P)OC,24.6